Addition: 10 computed examples (electronic energies, gas phase; relative to separate molecules; closed-shell steps only)

(barrier; kcal/mol)
- NCc1ccco1.c1c[nH]cn1 → C1=NCNC1NCc1ccco1: 68.2 ± 0.8
- Cc1ccc(CN)cc1.Cl → C[C@@H]1C=CC(CN)=C[C@H]1Cl: 47.0 ± 0.8
- Nc1ccc(/C=C/C=O)cc1.P → NC1=CC/C(=C\C(P)C=O)C=C1: 49.8 ± 0.8
- NCc1ccc(F)cc1.NO → NCC1=CC=C(F)C(NO)C1: 62.2 ± 2.1
- C=CC=O.CCO → C=C[C@@H](O)[C@H](C)O: 80.0 ± 0.3
- C=P.O=C/C=C\Br → CPOC=C=CBr: 33.1 ± 0.5
- C#CC/C=C/C=O.P → C#CCC/C=C\OP: 41.0 ± 0.6
- C=CC/C=C/C=O.S → C=CC/C=C/C(O)S: 33.5 ± 0.6
- CO/C=C/C=O.O → COC(O)/C=C\O: 24.3 ± 0.3
- C#[N+][O-].NC/C=C/C=O → O=C/C=C/CN/C=N\O: 19.3 ± 0.6